Calculated reactions, lowest barriers found (gas phase, electronic energies; relative to the pair in contact; products in contact)

reaction, reaction energy, barrier (kJ/mol)
FC(F)C1CO1.O=P([O-])(O)O -> O=P(O)(O)OCC([O-])C(F)F | 79 ± 3 | 110 ± 3
FC(F)C1CO1.O=P([O-])(O)O -> F.O=P([O-])(O)OC(F)C1CO1 | -60 ± 3 | 210 ± 3
FC(F)C1CO1.O=P([O-])(O)O -> O=P(O)(O)O.[O-]CC=C(F)F | 156 ± 3 | 212 ± 3
FC(F)C1CO1.O=P([O-])(O)O -> C=C(O)C(F)F.O=P([O-])(O)O | -105 ± 3 | 243 ± 9
FC(F)C1CO1.O=P([O-])(O)O -> F.F/C=C1/CO1.O=P([O-])(O)O | 51 ± 3 | 294 ± 3
Clc1ccc(C2CO2)cc1.[F-] -> [O-]C(CF)c1ccc(Cl)cc1 | -33 ± 3 | 52 ± 3
Clc1ccc(C2CO2)cc1.[F-] -> [O-]CC(F)c1ccc(Cl)cc1 | -15 ± 3 | 66 ± 3
Clc1ccc(C2CO2)cc1.[F-] -> F.[O-]/C=C/c1ccc(Cl)cc1 | -187 ± 3 | 173 ± 9
Clc1ccc(C2CO2)cc1.[F-] -> C=C([O-])c1ccc(Cl)cc1.F | -132 ± 3 | 180 ± 9
Clc1ccc(C2CO2)cc1.[F-] -> FCO[CH-]c1ccc(Cl)cc1 | 45 ± 3 | 225 ± 3
COC(=O)C1CO1.[F-] -> CO[C@]([O-])(F)[C@H]1CO1 | -22 ± 2 | 12 ± 2
COC(=O)C1CO1.[F-] -> COC(=O)C([O-])CF | -59 ± 2 | 36 ± 2
COC(=O)C1CO1.[F-] -> C=C([O-])C(=O)OC.F | -148 ± 2 | 139 ± 9
COC(=O)C1CO1.[F-] -> CO/C([O-])=C\C=O.F | -190 ± 2 | 156 ± 9
COC(=O)C1CO1.[F-] -> CO/C([O-])=C/C=O.F | -231 ± 2 | 161 ± 9
COC(=O)C1CO1.[F-] -> CO/C([O-])=C\OCF | -12 ± 2 | 193 ± 2